Isomers by computed energy, eV (gas phase, no zero-point energy; best shapes found; from a machine-learned potential, ±0.02 eV)

| isomer | energy |
|---|---|
| C=NC1=C[SiH2]SC1 | 0.00 |
| C1=C[SiH2]SCCN=1 | 0.39 |
| C1#C[SiH2]SCCN1 | 1.15 |
| C=NC#C[SiH2]SC | 1.30 |
| C=NC1=C[SiH]1SC | 1.41 |
| C=N[C]/C=[SiH]\SC | 2.60 |
| CSCN=C=C=[SiH2] | 2.84 |